Isomers by computed energy, kcal/mol (electronic energies, gas phase; best shapes found; machine-learned potential, ±0.5 kcal/mol)

C/C(O)=C/CN=N < CC(=O)C1CN1N < C=C(O)C1CN1N < C[C@]1(O)NN2C[C@H]21 < CC(=O)C1[CH-]N1[NH3+]
0.0, 9.6, 21.2, 22.2, 66.2